Loss of hydrogen: 5 computed examples (electronic energies, gas phase; relative to the pair in contact; products in contact; closed-shell steps only; machine-learned potential)

reaction energy, barrier in kJ/mol
COC(=O)OCC1CO1.[BH4-]>>C=CCOC(=O)OC.[BH2-]=O.[H][H]  -150 ± 3  270 ± 9
CC#CCOC(=O)OC.[BH4-]>>BOC.CC#CCO[C-]=O.[H][H]  96 ± 3  404 ± 9
COC(=O)OCC1CC1.[BH4-]>>BOC.O=[C-]OCC1CC1.[H][H]  111 ± 3  412 ± 9
CCCOC(=O)OC.[BH4-]>>BOCCC.CO[C-]=O.[H][H]  114 ± 3  417 ± 9
C=C(C)COC(=O)OC.[BH4-]>>BOC.C=C(C)CO[C-]=O.[H][H]  100 ± 3  406 ± 9